Easiest reactions found, calculated (electronic energies, gas phase)

O=C(Cl)C1=CC12CS2

| product | barrier (kcal/mol) | reaction energy (kcal/mol) | kind |
|---|---|---|---|
| O=C1SCC2=CC12Cl | 39.6 ± 0.6 | -12.4 ± 0.6 |  |
| O=C(Cl)C1=CCC1=S | 43.4 ± 2.1 | -34.1 ± 0.6 |  |
| O=C(Cl)C1=CC/1=C\S | 46.8 ± 2.1 | +1.8 ± 0.6 |  |
| O=C(Cl)C1=CC/1=C/S | 47.0 ± 0.6 | +2.4 ± 0.6 |  |
| O=C(Cl)C1=CC1C=S | 50.3 ± 0.6 | -6.0 ± 0.6 |  |
| OC(Cl)=C=CC1=CS1 | 54.1 ± 0.6 | +23.9 ± 0.6 |  |